Calculated reactions, lowest barriers found (electronic energies, gas phase; relative to separate molecules; ±0.8 kcal/mol)

C=C1CC(S)C1.ClC1C=CNO1
  S[C@H]1C[C@H](C[C@@H]2C=NO[C@H]2Cl)C1   Ea = 29.7 kcal/mol, reaction energy -37.5 kcal/mol  (addition)
  C[C@]1([C@@H]2C=NO[C@@H]2Cl)C[C@@H](S)C1   Ea = 32.8 kcal/mol, reaction energy -38.7 kcal/mol  (addition)
  S[C@@H]1C=C(C[C@H]2C[C@H](Cl)ON2)C1   Ea = 34.4 kcal/mol, reaction energy -25.1 kcal/mol  (addition)
  C[C@]1([C@@H]2C=NO[C@@H]2Cl)C[C@H](S)C1   Ea = 34.7 kcal/mol, reaction energy -37.6 kcal/mol  (addition)
  S[C@@H]1C=C(C[C@@H]2CNO[C@H]2Cl)C1   Ea = 37.6 kcal/mol, reaction energy -23.9 kcal/mol  (addition)
  C[C@]1([C@@H]2C=C(Cl)ON2)C[C@@H](S)C1   Ea = 46.8 kcal/mol, reaction energy -24.4 kcal/mol  (addition)
  S[C@H]1C[C@@H](C[C@@H]2C=C(Cl)ON2)C1   Ea = 48.4 kcal/mol, reaction energy -21.8 kcal/mol  (addition)